Easiest reactions found, calculated (gas phase, electronic energies; products apart; machine-learned potential, ±0.6 kcal/mol)

C#C[C@](C)(Cl)[C@@H](O)C=O
→ C=C=C(C)Cl.O=CC=O: ΔE 20.3 kcal/mol   activation energy 46.5 kcal/mol
→ CC(Cl)=C=CO/C=C\O: ΔE 15.0 kcal/mol   activation energy 47.3 kcal/mol
→ C#CC(=C)C(O)C=O.Cl: ΔE 15.4 kcal/mol   activation energy 53.2 kcal/mol
→ C#CC(=C)Cl.O/C=C\O: ΔE 34.0 kcal/mol   activation energy 59.6 kcal/mol
→ C#CC(C)(Cl)/C(O)=C\O: ΔE 10.1 kcal/mol   activation energy 77.3 kcal/mol
→ CC1(Cl)C=COC=C1O: ΔE -26.1 kcal/mol   activation energy 77.9 kcal/mol
→ C#CC(C)Cl.O=CC=O: ΔE 22.6 kcal/mol   activation energy 98.3 kcal/mol